Computed barriers and reaction energies (gas phase, electronic energies; reactants and products apart; closed-shell steps only)

C[C:1]1(CN)[O:2][CH2:3][S:4]1>>C[C:1](CN)=[O:2].[CH2:3]=[S:4]
broken C1-S4, O2-C3
barrier 37.6 ± 0.5 kcal/mol   ΔE = 8.6 ± 0.5 kcal/mol

C[C:1]1(CN)[O:2][CH2:3][S:4]1>>C[C:1](CN)=[S:4].[O:2]=[CH2:3]
broken C1-O2, C3-S4
barrier 39.2 ± 0.5 kcal/mol   ΔE = 14.2 ± 0.5 kcal/mol

CC1=C(N=O)[NH:1][C:2]1=N>>CC(C(N=O)=[NH:1])=[C:2]=N
broken N1-C2
barrier 23.1 ± 2.1 kcal/mol   ΔE = -6.9 ± 2.1 kcal/mol

N=C1NC(N=[O:2])=C1[CH3:1]>>N=C1N/C(=N/[OH:2])C1=[CH2:1]
broken C1-H3; formed O2-H3
barrier 29.7 ± 2.1 kcal/mol   ΔE = -23.9 ± 2.1 kcal/mol

C[C:1]1=C(N=O)N[C:2]1=[NH:3]>>C[c:1]1c(N=O)[nH][c-:2][nH+:3]1
broken C1-C2; formed C1-N3
barrier 67.2 ± 2.1 kcal/mol   ΔE = -21.4 ± 2.1 kcal/mol

C#C[C:1]([BH2-][OH:3])=[NH2+:2]>>C#C[C:1]1([NH3+:2])[BH2-][O:3]1
broken O3-H4; formed C1-O3, N2-H4
barrier 48.6 ± 0.4 kcal/mol   ΔE = 31.2 ± 0.4 kcal/mol

[NH2+]=C([BH2-][OH:1])[C:2]#[CH:3]>>NC1=[CH:2][CH:3]=[O+:1][BH2-]1
broken O1-H4; formed O1-C3, C2-H4
barrier 75.4 ± 0.5 kcal/mol   ΔE = -41.9 ± 0.4 kcal/mol

O[CH2:4]/C=[CH:3]\C[CH:2]=[O:1]>>O/[CH:4]=C/[C@@H:3]1C[C@@H:2]1[OH:1]
broken C4-H5; formed O1-H5, C2-C3
barrier 42.9 ± 0.3 kcal/mol   ΔE = 14.8 ± 0.3 kcal/mol

OC/[CH:4]=[CH:3]\[CH2:2]C=[O:1]>>OC[CH:4]1[O:1]C=[CH:2][CH2:3]1
broken C2-H5; formed O1-C4, C3-H5
barrier 65.8 ± 0.3 kcal/mol   ΔE = -4.5 ± 0.3 kcal/mol

OC/[CH:4]=C\[CH2:3][CH:2]=[O:1]>>OC[CH:4]1C=[CH:3][CH2:2][O:1]1
broken C3-H5; formed O1-C4, C2-H5
barrier 66.9 ± 0.3 kcal/mol   ΔE = -0.8 ± 0.3 kcal/mol

O=[CH:1][CH2:2]/C=C\[CH2:3]O>>O/[CH:3]=C\C=[CH2:2].O=[CH2:1]
broken C1-C2, C3-H4; formed C1-H4
barrier 67.2 ± 0.3 kcal/mol   ΔE = 23.8 ± 0.3 kcal/mol

OC/C=C\[CH2:2]C=[O:1]>>OC/C=C\[CH:2]=C\[OH:1]
broken C2-H3; formed O1-H3
barrier 67.9 ± 0.3 kcal/mol   ΔE = 4.7 ± 0.3 kcal/mol

C[C:1]1(C)[CH2:2][CH2:3]C(O)=C[S:4]1>>C[C:1](C)=[CH2:2].OC(C=[S:4])=[CH2:3]
broken C1-S4, C2-C3
barrier 57.0 ± 0.6 kcal/mol   ΔE = 36.1 ± 0.7 kcal/mol

C[C:1]1([CH3:2])CC[C:3](O)=C[S:4]1>>C[C:1](CC[CH:3](O)C=[S:4])=[CH2:2]
broken C1-S4, C2-H5; formed C3-H5
barrier 64.9 ± 0.6 kcal/mol   ΔE = 23.7 ± 0.6 kcal/mol

CC1(C)CC[C:1](O)=[CH:2]S1>>CC1(C)CC[CH:1](O)[C:2]S1
broken C2-H3; formed C1-H3
barrier 67.7 ± 0.6 kcal/mol   ΔE = 46.1 ± 0.6 kcal/mol

C[C:1]1(C)[CH2:2]C[C:3](O)=C[S:4]1>>C[C:1](C)=[CH:2]C[CH:3](O)C=[S:4]
broken C1-S4, C2-H5; formed C3-H5
barrier 78.9 ± 0.7 kcal/mol   ΔE = 22.1 ± 0.6 kcal/mol

CC1(C)C[CH2:1][C:2]([OH:3])=CS1>>CC1(C)C[CH:1]=[C:2]=CS1.[OH2:3]
broken C1-H4, C2-O3; formed O3-H4
barrier 88.5 ± 0.6 kcal/mol   ΔE = 53.9 ± 0.6 kcal/mol

CC1(C)C[CH2:1][C:2]([OH:3])=CS1>>CC(C)(C[CH3:1])SC=[C:2]=[O:3]
broken C1-C2, O3-H4; formed C1-H4
barrier 94.4 ± 0.6 kcal/mol   ΔE = 14.3 ± 0.6 kcal/mol

CO[N:3]=C=[NH:4].C[SiH2][C:2](S)=[CH2:1]>>CO[N:3](C#[N:4])[C:2](S)([SiH2]C)[CH3:1]
broken N4-H5; formed C1-H5, C2-N3
barrier 20.4 ± 0.7 kcal/mol   ΔE = -27.3 ± 0.7 kcal/mol

CON=[C:3]=[NH:4].C[SiH2]C(=[CH2:1])[SH:2]>>CO/N=[C:3](/[CH2:1]C([SiH2]C)=[S:2])[NH2:4]
broken S2-H5; formed C1-C3, H5-N4
barrier 23.0 ± 0.7 kcal/mol   ΔE = -41.8 ± 0.7 kcal/mol

C=N[C:3](C)([CH2:2][B:1]1[BH2-]OC=[NH+]1)[OH:4]>>C=N[C:3](C)=[CH2:2].[BH2-]1OC=[NH+][B:1]1[OH:4]
broken B1-C2, C3-O4; formed B1-O4
barrier 27.6 ± 0.8 kcal/mol   ΔE = -8.5 ± 0.8 kcal/mol

C=N[C:1](CB1[BH2-]OC=[NH+]1)([CH3:2])[OH:3]>>C=N[C:1](CB1[BH2-]OC=[NH+]1)=[O:3].[CH4:2]
broken C1-C2, O3-H4; formed C2-H4
barrier 83.5 ± 0.8 kcal/mol   ΔE = 5.7 ± 0.8 kcal/mol

CCC(=O)OC[C@@:1]12[CH2:2][C@@H:3]1[O:4]2>>CCC(=O)OC[C:1]([CH:3]=[CH2:2])=[O:4]
broken C1-C2, C3-O4
barrier 19.4 ± 0.5 kcal/mol   ΔE = -56.3 ± 0.4 kcal/mol

CCC(=O)OC[C@@:1]12[CH2:2][C@@H:3]1[O:4]2>>CCC(=O)OC[C:1](=[CH2:2])[CH:3]=[O:4]
broken C1-O4, C2-C3
barrier 20.3 ± 0.5 kcal/mol   ΔE = -55.4 ± 0.4 kcal/mol

CB(C)/C=[N:2]/C.CSC[CH2:1]SC>>CSC[CH:1](SC)[NH+:2](C)C=[B-](C)C
broken C1-H3; formed C1-N2, H3-N2
barrier 42.0 ± 2.2 kcal/mol   ΔE = 10.5 ± 0.9 kcal/mol

FC[C:4](Br)=[O:3].N/[CH:1]=C(\F)[CH2:2]N>>N[C@H:1](/C(F)=[CH:2]\N)[C@:4](Br)(CF)[OH:3]
broken C2-H5; formed C1-C4, H5-O3
barrier 30.3 ± 0.8 kcal/mol   ΔE = -13.8 ± 0.8 kcal/mol

FC[C:4](Br)=[O:3].N/[CH:1]=C(\F)[CH2:2]N>>N[C@H:1](/C(F)=[CH:2]/N)[C@@:4](Br)(CF)[OH:3]
broken C2-H5; formed C1-C4, H5-O3
barrier 33.7 ± 0.8 kcal/mol   ΔE = -13.1 ± 0.8 kcal/mol

FC[C:4](Br)=[O:3].NC/[C:2](F)=C/[NH2:1]>>NC[C@@:2](F)(C=[NH:1])[O:3][C@H:4](Br)CF
broken N1-H5; formed C2-O3, H5-C4
barrier 46.4 ± 0.8 kcal/mol   ΔE = -4.9 ± 0.8 kcal/mol

CC[C-:1]1[S+:2]2O[C:3]12[CH3:4].CN1C(=N)[CH:6]=[CH:5]1>>CC[C@@:1]1([C@@H:5]2N(C)C(=N)[CH2:6]2)[S:2]O[C:3]1=[CH2:4]
broken S2-C3, C4-H7; formed C1-C5, H7-C6
barrier 26.7 ± 0.9 kcal/mol   ΔE = -37.2 ± 0.9 kcal/mol

CC(/C(C)=[CH:2]/OC#N)=[CH2:1]>>CC1=C(C)[CH:2](OC#N)[CH2:1]1
formed C1-C2
barrier 37.5 ± 0.6 kcal/mol   ΔE = 2.7 ± 0.6 kcal/mol

C=C(C)/C(=C/[O:2][C:3]#N)[CH3:1]>>C=C(C)C(C=[O:2])=[CH2:1].N#[CH:3]
broken C1-H4, O2-C3; formed C3-H4
barrier 61.8 ± 0.6 kcal/mol   ΔE = 2.2 ± 0.6 kcal/mol

C=C(C)/[C:1](C)=[CH:2]/[O:3][C:4]#N>>C=C(C)[C@:1]1(C)[C@@H:2]([C:4]#N)[O:3]1
broken O3-C4; formed C1-O3, C2-C4
barrier 64.7 ± 2.1 kcal/mol   ΔE = -3.8 ± 0.6 kcal/mol